[1,5] hydrogen shift: 15 computed examples (gas phase, no zero-point energy; closed-shell steps only)

(reaction energy; kcal/mol)
- C=C=C1C=C(OC)C1 → C#CC1=CC(OC)C1: 5 ± 1
- OC(=S)/C(F)=C\CF → O/C(S)=C(F)/C=C/F: 11 ± 1
- C#CC#CC1=C(C)CCO1 → C#CC=C=C1OCCC1=C: 8 ± 1
- CNC=C=C=C(F)[SiH3] → C/N=C/C#CC(F)[SiH3]: -4 ± 1
- C=C1CC(=O)O/C1=C(\C)O → C=C(O)C1=C(C)CC(=O)O1: -3 ± 1
- ClC12CC=NC1=CNC2 → ClC12C=CN=C1CNC2: 6 ± 1
- C=CC=C=CC(C)C(=C)C → C=C(C)C(C)C#C/C=C\C: -2 ± 1
- C#CC(=O)C(=S)SC → C#C/C(O)=C(\[S-])[S+]=C: 46 ± 2
- O=NC1=C(Cl)CONC1[SiH3] → O/N=C1\C(Cl)=CONC1[SiH3]: -15 ± 1
- C=C1CCNC(C)=C1Br → C=C1NCCC(C)=C1Br: 2 ± 1
- Cc1ncoc(=O)c1CCl → C=C1N=COC(O)=C1CCl: 24 ± 1
- CC1=C(O)C(=O)CC1 → CC1=CCC(O)=C1O: 21 ± 1
- CC1=C(/N=C/O)CC1 → CC1=CC/C1=N\CO: 13 ± 1
- C=C1CC(=O)O/C1=C(\C)O → CC(=O)C1=C(C)CC(=O)O1: -13 ± 1
- C=C/C(C)=C(/ON)C(C)C → C/C=C(/C)C(ON)=C(C)C: -3 ± 1